Isomers by computed energy, kcal/mol (gas phase, no zero-point energy; best shapes found; ±0.7 kcal/mol)

| isomer | energy |
|---|---|
| CCC#CCNC(C)=O | 0.0 |
| CCC1=C=CNC(C)O1 | 38.0 |
| CCC1=C2CN2C(C)O1 | 46.4 |
| C/C=[NH+]\C=C=C([O-])CC | 49.4 |

---

| isomer | energy |
|---|---|
| COC1=C(N)C(C)CN1OC | 0.0 |
| CON1C[C@H](C)[C@H]2N[C@]21OC | 12.1 |
| COC1=[N+](OC)[CH-][C@H](C)[C@@H]1N | 40.4 |
| COC1=C(N)[C-](C)C[NH+]1OC | 48.2 |

---

| isomer | energy |
|---|---|
| C=C/C(C)=C\CN=C | 0.0 |
| C=C=C(C)CCN=C | 13.1 |
| C#C/C(C)=C/N(C)C | 19.7 |
| C=C=C(C)C1CN1C | 26.2 |

---

| isomer | energy |
|---|---|
| C[C@]1([C@@H](Cl)CN)CCOC1 | 0.0 |
| COCC/C(C)=C(\Cl)CN | 17.2 |
| COCC[C@H](C)[C@@]1(Cl)CN1 | 27.9 |